Easiest computed reactions found for N#CCOC(F)(F)F, by partner (electronic energies, gas phase; relative to separate molecules; ±3 kJ/mol)

| partner | products | barrier (kJ/mol) | reaction energy (kJ/mol) |
|---|---|---|---|
| phosphine | N=C(P)COC(F)(F)F | 216 | -47 |
| hydrogen bromide | N=C(Br)COC(F)(F)F | 143 | -36 |
| ozone | FC(F)(F)OCC1=NOOO1 | 77 | -85 |
| diazomethane | FC(F)(F)OCC1=NN=NC1 | 58 | -70 |